Calculated reactions (gas phase, electronic energies; relative to the pair in contact; products in contact)

[CH3:1][SH:2].[Cl-:3]>>[CH3:1][Cl:3].[SH-:2]
broken C1–S2; formed C1–Cl3
activation energy 27.9 ± 0.2 kcal/mol   reaction energy 19.6 ± 0.2 kcal/mol

C#CC[CH2:1][N:2]=[N+]=[N-].[O-]N=[O:3]>>C#CC[CH2:1][O:3]N=O.[N-]=[N+]=[N-:2]
broken C1–N2; formed C1–O3
activation energy 26.5 ± 0.8 kcal/mol   reaction energy 0.6 ± 0.8 kcal/mol

C#CCC[N:1]=[N+:2]=[N-].[O-]N=[O:3]>>C#CCC[N-:1][O:3]N=O.N#[N:2]
broken N1–N2; formed N1–O3
activation energy 46.1 ± 0.7 kcal/mol   reaction energy 9.1 ± 0.7 kcal/mol

[N-]=[N+]=[N:2][CH3:1].[O-]P(O)(O)=[O:3]>>O=P(O)(O)[O:3][CH3:1].[N-]=[N+]=[N-:2]
broken C1–N2; formed C1–O3
activation energy 32.2 ± 0.6 kcal/mol   reaction energy -0.8 ± 0.6 kcal/mol

C[N:1]=[N+:2]=[N-].O=P(O)([O-:3])[OH:4]>>C[NH:1][O:3]P([O-])(O)=[O:4].N#[N:2]
broken N1–N2, O4–H5; formed N1–O3, N1–H5
activation energy 44.8 ± 0.6 kcal/mol   reaction energy -19.1 ± 0.6 kcal/mol

C([SH:1])[NH2:2].[Cl-]>>C([S-:1])[NH3+:2].[Cl-]
broken S1–H3; formed N2–H3
activation energy 28.7 ± 0.3 kcal/mol   reaction energy 3.0 ± 0.3 kcal/mol

N[CH2:1][SH:2].[Cl-:3]>>N[CH2:1][Cl:3].[SH-:2]
broken C1–S2; formed C1–Cl3
activation energy 34.5 ± 0.3 kcal/mol   reaction energy 30.4 ± 0.3 kcal/mol

SC[S:1][CH3:2].[O-]P(O)(O)=[O:3]>>O=P(O)(O)[O:3][CH3:2].SC[S-:1]
broken S1–C2; formed C2–O3
activation energy 42.1 ± 0.6 kcal/mol   reaction energy 4.0 ± 0.6 kcal/mol

CS[CH2:1][SH:2].[O-]P(O)(O)=[O:3]>>CS[CH2:1][O:3]P(=O)(O)O.[SH-:2]
broken C1–S2; formed C1–O3
activation energy 44.9 ± 0.7 kcal/mol   reaction energy 9.4 ± 0.6 kcal/mol

CN=[N+]=[N-:1].[BH4-:2]>>C/N=N/[NH-:1].[BH3:2]
broken B2–H3; formed N1–H3
activation energy 23.8 ± 0.4 kcal/mol   reaction energy 17.3 ± 0.4 kcal/mol

CN=[N+]=[N-:1].[BH4-:2]>>C/N=N/[NH:1][BH3-:2]
broken B2–H3; formed N1–B2, N1–H3
activation energy 23.9 ± 0.4 kcal/mol   reaction energy -33.3 ± 0.3 kcal/mol

CN=[N+]=[N-:1].[BH4-:2]>>C/N=N\[NH:1][BH3-:2]
broken B2–H3; formed N1–B2, N1–H3
activation energy 24.0 ± 0.4 kcal/mol   reaction energy -29.2 ± 0.3 kcal/mol

[BH4-:3].[N-]=[N+]=[N:2][CH3:1]>>[BH3:3].[CH4:1].[N-]=[N+]=[N-:2]
broken C1–N2, B3–H4; formed C1–H4
activation energy 25.3 ± 0.3 kcal/mol   reaction energy -1.2 ± 0.3 kcal/mol

C[N:1]=[N+:2]=[N-].[BH4-:3]>>C[NH:1][BH3-:3].N#[N:2]
broken N1–N2, B3–H4; formed N1–B3, N1–H4
activation energy 34.5 ± 0.3 kcal/mol   reaction energy -73.6 ± 0.4 kcal/mol